Calculated reaction path (gas phase, electronic energies; machine-learned potential, ±0.02 eV)

NC/C=C/OB(N)S → NCC(C=O)B(N)S ([1,3] shift of a group)

Start (Å)
N -2.90 -0.72 -0.77
C -2.30 0.61 -0.68
C -1.04 0.68 0.12
C 0.14 0.98 -0.41
O 1.30 1.02 0.31
B 2.07 -0.10 0.52
N 3.27 0.05 1.21
S 1.46 -1.71 -0.12
H -2.20 -1.39 -1.06
H -3.20 -1.02 0.15
H -2.10 0.96 -1.70
H -3.05 1.29 -0.27
H -1.09 0.42 1.18
H 0.25 1.24 -1.46
H 3.88 -0.70 1.45
H 3.56 0.95 1.55
H 2.57 -2.40 0.20

Saddle point (Å), 1.94 eV above the start
N -2.10 -1.11 0.11
C -1.75 0.17 -0.49
C -0.41 0.73 -0.05
C 0.40 1.51 -0.91
O 1.63 1.32 -0.62
B 1.24 -0.01 0.15
N 1.91 -0.11 1.42
S 1.27 -1.52 -0.94
H -1.37 -1.79 -0.08
H -2.14 -1.02 1.12
H -1.74 0.04 -1.57
H -2.55 0.88 -0.27
H -0.40 1.12 0.97
H 0.15 2.08 -1.80
H 1.97 -0.99 1.89
H 1.94 0.67 2.06
H 2.57 -1.81 -0.78

Product (Å), +0.62 eV from the start
N -2.26 -0.65 0.40
C -1.51 0.24 -0.48
C -0.12 0.66 0.04
C 0.52 1.66 -0.88
O 1.22 2.57 -0.52
B 0.93 -0.53 0.21
N 2.01 -0.35 1.07
S 0.69 -2.04 -0.78
H -1.76 -1.52 0.54
H -2.39 -0.22 1.31
H -1.40 -0.26 -1.45
H -2.12 1.13 -0.65
H -0.22 1.15 1.01
H 0.33 1.51 -1.96
H 2.75 -1.02 1.19
H 2.16 0.52 1.55
H 1.78 -2.69 -0.37

Bond lengths, start to saddle to product (Å; atoms in order): O5-B6 1.37, 1.59, 3.20; C3-B6 3.23, 1.82, 1.60